Computed reactions, easiest found (electronic energies, gas phase; products apart; closed-shell steps only; ±3 kJ/mol)

reaction, barrier, reaction energy (kJ/mol)
O/C(=C\C(F)F)CC1CC1>>O=C(CC(F)F)CC1CC1,247,-40
O/C(=C\C(F)F)CC1CC1>>CC1CC1.O=C=CC(F)F,380,84